Loss of hydrogen chloride, calculated reaction energy (electronic energies, gas phase; products apart; closed-shell steps only; from a machine-learned potential, ±0.6 kcal/mol)

(reaction energy; kcal/mol)
C=CC1(Cl)OC=C(C)CS1>>C=C=C1OC=C(C)CS1.Cl  +32.5
CO[C@@]1(O)OCCC[C@@]1(C)Cl>>C=C1CCCOC1(O)OC.Cl  +21.8
CC(Cl)CNCCCl>>C=CCNCCCl.Cl  +22.4
ClC1CC=CNC1>>C1=CNC=CC1.Cl  +14.5
C=C(C)B(C)C(C)Cl>>C=CB(C)C(=C)C.Cl  +17.6
CC(C)(Cl)C(C)(C)Br>>C=C(C)C(C)(C)Br.Cl  +19.5
CO[C@@H](O)[C@H](C)[C@@H](C)Cl>>C/C=C(\C)C(O)OC.Cl  +19.9
ClC1CC=CNC1>>C1=CCNC=C1.Cl  +17.6
CC/C(F)=C(/CCl)C1CS1>>C=C(/C(F)=C/C)C1CS1.Cl  +15.8